Computed reactant, transition state and product (gas phase, electronic energies; from a machine-learned potential, ±2 kJ/mol)

CCC(O)OC(N)=O → CCC=O.NC(=O)O

Start (Å)
C 2.394 -1.268 0.031
C 1.313 -0.438 -0.643
C 0.175 -0.141 0.296
O 0.620 0.675 1.321
O -0.841 0.525 -0.490
C -1.971 0.778 0.192
N -2.914 1.320 -0.616
O -2.130 0.531 1.370
H 2.805 -0.741 0.890
H 1.996 -2.222 0.378
H 3.206 -1.479 -0.662
H 1.715 0.516 -0.986
H 0.908 -0.960 -1.510
H -0.284 -1.049 0.691
H -0.112 0.744 1.944
H -2.640 1.653 -1.520
H -3.710 1.728 -0.167

Saddle point (Å), 84 kJ/mol above the start
C 2.581 -1.213 0.063
C 1.430 -0.426 -0.559
C 0.296 -0.355 0.412
O 0.398 0.414 1.424
O -1.004 0.377 -0.646
C -1.923 0.883 0.065
N -3.017 1.367 -0.553
O -1.898 0.947 1.344
H 2.930 -0.723 0.970
H 2.272 -2.226 0.320
H 3.414 -1.283 -0.633
H 1.740 0.592 -0.791
H 1.084 -0.903 -1.475
H -0.281 -1.279 0.523
H -0.805 0.683 1.621
H -3.022 1.412 -1.552
H -3.668 1.908 -0.016

Product (Å), +18 kJ/mol from the start
C 2.868 -1.267 -0.080
C 2.437 0.177 -0.332
C 0.981 0.353 -0.045
O 0.546 1.178 0.735
O -2.019 -0.451 -0.467
C -2.679 0.336 0.182
N -4.037 0.328 0.235
O -2.168 1.295 0.956
H 2.769 -1.523 0.973
H 2.260 -1.964 -0.655
H 3.907 -1.411 -0.367
H 3.004 0.884 0.269
H 2.587 0.422 -1.388
H 0.278 -0.314 -0.567
H -1.190 1.241 0.894
H -4.509 -0.231 -0.449
H -4.509 1.121 0.625

Bond lengths, start to saddle to product (Å; atoms in order): C3–O5 1.45, 1.83, 3.13; O4–H15 0.96, 1.25, 1.74; O8–H15 2.11, 1.16, 0.98